[4+2] cycloaddition, calculated reaction energy (electronic energies, gas phase; relative to separate molecules; closed-shell steps only; ±0.8 kcal/mol)

(reaction energy; kcal/mol)
C[SiH2]C(=S)Cl.FC1=C2OC2=CO1 → C[SiH2][C@@]1(Cl)S[C@@H]2O[C@@]1(F)C1=C2O1: -41.0
C=CC=C(N)N.CC1C=NO1 → C[C@@H]1ON2[C@@H]1CC=CC2(N)N: -25.1
C#CC(=O)C=C.OC1OC=C1Br → C=CC1=C=C[C@@]2(Br)[C@@H](O1)O[C@@H]2O: -24.1
C#C/C=C/OC.C=C1NOC1=N → CO[C@@H]1C=C=CC[C@@]12NOC2=N: -17.4
C=C1CPC1=C.CCc1ccon1 → CCC1=NO[C@@H]2CC3=C(CP3)C[C@H]12: -26.1
C#CC1=CON1.C=NCC1CN1 → C1=CN(C[C@@H]2CN2)C[C@H]2ONC=12: -14.3
C=C1CPC1=C.CCc1ccon1 → CCC1=NO[C@@H]2CC3=C(C[C@H]12)PC3: -26.3
C=C1PC=C1Br.N/C=N/C[SiH3] → N[C@@H]1CC2=C(Br)[C@@H](P2)N1C[SiH3]: 25.9
N=CC=O.N=CCl → ClC1NNC=CO1: 2.0
N=c1ccos1.O=C1CPC1=O → O=C1PC[C@@]12NC1=C[C@@H](OS1)O2: 47.2
N=c1ccos1.O=C1CPC1=O → O=C1CP[C@@]12NC1=C[C@@H](OS1)O2: 44.4
C=C(C)OC=N.N#CC#CCN → C=C(C)OC1NN=C=C=C1CN: 55.3